Isomers, calculated energies in kJ/mol (gas phase, no zero-point energy; best shapes found)

| isomer | energy |
|---|---|
| NC1=C(Br)C=CCC1 | 0 |
| N[C@@H]1C=CC=C[C@H]1Br | 28 ± 2 |
| C=C1C=C[C@H](Br)[C@@H]1N | 33 ± 2 |
| N[C@H]1C(Br)=C[C@H]2C[C@H]21 | 83 ± 2 |
| N[C@@H]1[C@@H]2CC=C[C@@]21Br | 87 ± 2 |
| Br[C@]12C[C@H]3C[C@H]3[C@H]1N2 | 138 ± 2 |

---

| isomer | energy |
|---|---|
| CB1SC(=O)C1(C)C | 0 |
| C=C(B(C)S)C(C)=O | 35 ± 2 |
| CB(S)OC1=C(C)C1 | 120 ± 2 |
| CB(S)C1(C)CC1=O | 124 ± 2 |

---

| isomer | energy |
|---|---|
| O=C1CN2PC2C=C1Cl | 0 |
| C=NPC1C=C(Cl)C1=O | 73 ± 3 |
| C=NP/C=C/C(Cl)=C=O | 84 ± 3 |
| C=N/P=C\C=C(\Cl)[C]O | 220 ± 3 |

---

| isomer | energy |
|---|---|
| C=C(C(C)=O)C(N)=O | 0 |
| C/C(=C\C=O)C(N)=O | 30 ± 2 |
| NC(=O)C1=CCOC1 | 52 ± 2 |
| C=C(C(N)=O)C1CO1 | 131 ± 2 |
| C=C(C(=N)O)C1CO1 | 178 ± 2 |
| C[C@]1([C@@H]2CO2)NC1=O | 262 ± 2 |

---

| isomer | energy |
|---|---|
| C=C(OC)C1(CC)NB1NC | 0 |
| C=C(OC)C(N)(CC)B1CN1 | 110 ± 3 |
| CC[C@]1(B2CN2)N[C@@]1(C)OC | 137 ± 3 |
| C=C(OC)C(N)(BC=N)CC | 158 ± 3 |

---

| isomer | energy |
|---|---|
| N#CCO | 0 |
| O=C1CN1 | 96 ± 1 |
| OC1=NC1 | 130 ± 1 |
| [CH2-][N+]#CO | 193 ± 1 |

---

| isomer | energy |
|---|---|
| C/C(Cl)=C1\CCNC1C | 0 |
| C/C=N/CC/C=C(/C)Cl | 41 ± 3 |
| C=C(Cl)/C(=C/C)CCN | 53 ± 3 |
| C=C(Cl)/C(=C\C)CCN | 61 ± 3 |
| C[C@H]1N2CC[C@]12[C@H](C)Cl | 117 ± 3 |
| C[C@H](Cl)[C@]12CCN1[C@H]2C | 123 ± 3 |

---

| isomer | energy |
|---|---|
| CCC1(C)NNC(=O)O1 | 0 |
| CC/C(C)=[NH+]/N=C(\[O-])O | 35 ± 3 |
| CC/C(C)=[NH+]\N=C(/[O-])O | 35 ± 3 |
| CCC1(C)NN=C(O)O1 | 61 ± 3 |
| CCC(C)(O)NN=C=O | 88 ± 3 |

---

| isomer | energy |
|---|---|
| CC1=CC[C@H](C)N(S)[C@@]1(C)N | 0 |
| CC(=N)/C(C)=C\CC(C)NS | 56 ± 3 |
| C=C[C@H](C)[C@](C)(N)N(S)C=C | 101 ± 3 |

---

| isomer | energy |
|---|---|
| C/C(=C\O)C(C)S[SiH3] | 0 |
| C[C@H](S)[C@H](C)C(=O)[SiH3] | 56 ± 2 |
| C/C(=C(\O)[SiH3])C(C)S | 73 ± 2 |
| C[C@H]1S[C@@]1(C)[C@H](O)[SiH3] | 78 ± 2 |